Calculated start, saddle point and product (electronic energies, gas phase; ±0.6 kcal/mol)

C=C1NCCC=C1O → C=NC(=C)/C(O)=C\C

Start (Å)
C -1.93 1.25 0.82
C -0.82 0.66 0.35
N 0.46 0.92 0.83
C 1.40 -0.20 0.81
C 1.58 -0.65 -0.63
C 0.24 -0.86 -1.27
C -0.86 -0.27 -0.79
O -2.11 -0.44 -1.31
H -1.88 1.94 1.65
H -2.88 1.07 0.35
H 0.43 1.38 1.73
H 2.34 0.14 1.22
H 1.04 -1.04 1.41
H 2.15 0.10 -1.18
H 2.16 -1.58 -0.65
H 0.16 -1.50 -2.14
H -2.05 -1.07 -2.04

Saddle point (Å), 108.7 kcal/mol above the start
C -2.35 -0.12 -0.82
C -1.07 -0.21 -0.39
N -0.29 -1.32 -0.74
C 0.83 -1.47 0.10
C 1.86 0.14 -0.01
C 0.86 1.11 0.52
C -0.46 0.92 0.36
O -1.30 1.85 0.89
H -2.95 0.77 -0.70
H -2.77 -0.94 -1.39
H 1.00 -0.62 -0.81
H 0.74 -1.34 1.18
H 1.49 -2.28 -0.20
H 2.33 0.41 -0.96
H 2.63 -0.17 0.69
H 1.20 1.99 1.05
H -2.19 1.48 0.89

Product (Å), +22.2 kcal/mol from the start
C -1.37 -0.07 -1.58
C -0.87 -0.44 -0.40
N -0.88 -1.82 -0.08
C -0.25 -2.20 0.97
C 1.74 1.15 -0.66
C 0.76 1.26 0.46
C -0.36 0.56 0.58
O -1.12 0.69 1.73
H -1.38 0.97 -1.88
H -1.75 -0.81 -2.26
H 1.45 0.38 -1.37
H 0.28 -1.52 1.63
H -0.25 -3.25 1.20
H 1.82 2.09 -1.21
H 2.74 0.91 -0.29
H 0.99 1.96 1.26
H -1.99 0.34 1.56

Changing bonds at start, saddle and product (Å; atoms numbered as listed): N3–H11 1.01, 1.47, 3.45; C4–C5 1.52, 1.91, 4.22; C5–H11 3.32, 1.40, 1.09